Isomers, calculated energies in kcal/mol (electronic energies, gas phase; best shapes found)

C=CC(C)(C)C(O)C1=NC1 < C[C@@H]1N2C=C2[C@@H](O)C1(C)C < CC1=[N+]2C[C-]2C(O)C1(C)C
0.0, 29.2 ± 0.7, 32.9 ± 0.7

---

C=C/C=N/C=C/C < C=C/C=N\C=C\C < C/C=C/N1C=CC1
0.0, 3.8 ± 0.5, 23.7 ± 0.5

---

CC/C(=N/SC)OC(C)=O < C/C=C(\NSC)OC(C)=O < C=C(O)O/C(CC)=N\SC
0.0, 11.2 ± 0.7, 25.7 ± 0.7

---

C=C(CF)SC(N)=O < N=C(O)CC(=S)CF < C=C(CF)SC(=N)O
0.0, 11.6 ± 0.6, 15.8 ± 0.6

---

NC(=O)C[NH3+] < NCC(=[NH2+])O < N=C(O)C[NH3+]
0.0, 2.9 ± 0.3, 20.1 ± 0.3

---

C/N=C\CC(C=O)ON < C=CN(C)C(C=O)ON < C=CN(C)O/C=C/ON
0.0, 1.6 ± 0.6, 50.3 ± 0.6